Loss of ethane, calculated (gas phase, electronic energies; products apart; closed-shell steps only)

barrier, reaction energy in kJ/mol
- CCC(C)(/C=C\O)SC → CC.CS/C(C)=C/C=O: 282 ± 3, +49 ± 3
- C=C(P)C(N)(N)CC → C=C(P)C(=N)N.CC: 303 ± 2, +26 ± 2
- C=CCC(S)CC → C=CCC=S.CC: 373 ± 9, +97 ± 2
- CC[C@]1(O)CP[C@H](OC)C1 → CC.COC1CC(=O)CP1: 369 ± 3, +41 ± 3
- CCC(C)(C)OC(C)F → C=C(C)OC(C)F.CC: 476 ± 3, +89 ± 3
- CC[SiH](C)CN → CC.C[SiH]1CN1: 343 ± 2, +112 ± 2
- CCC(=N)C(C)(C)C#N → CC.CC(C)(C#N)C#N: 428 ± 3, +47 ± 3
- CCC(C)(C)C(C)[SiH2]N → C=C(C)C(C)[SiH2]N.CC: 461 ± 3, +74 ± 3
- CCC(C)(O)SS → CC.CC(=O)SS: 366 ± 2, +34 ± 2
- C=CC(S)(CC)N=C → C=CC(=S)N=C.CC: 311 ± 2, +44 ± 2
- CCCCC(O)CC → CC.CCCCC=O: 374 ± 1, +52 ± 1
- C=C=C(Br)CCC(C)(N)CC → C=C=C(Br)CCC(C)=N.CC: 416 ± 3, +67 ± 3